Loss of ketene, calculated barrier and reaction energy (gas phase, electronic energies; products apart; closed-shell steps only)

barrier, reaction energy in kJ/mol
- CNN=C=NC(C)=O → C=C=O.CNN=C=N: 296 ± 2, +129 ± 2
- CC/C(=N/N)OC(C)=O → C=C=O.CC/C(O)=N/N: 288 ± 3, +123 ± 3
- C=C(O)C(=O)C(O)CCC → C=C=O.CCCC(O)C=O: 428 ± 2, +95 ± 2
- CC(=O)[C@@]1(C)CC[C@H]1C → C=C=O.C[C@@H]1CC[C@H]1C: 371 ± 2, +123 ± 2
- C#COC(C)OC → C=C=O.C=COC: 122 ± 1, -49 ± 1